Lowest calculated barriers found (gas phase, electronic energies; products apart, ions in contact; closed-shell steps only)

product, barrier, reaction energy (kcal/mol)

C=N[C@@](C)(CCl)[C@H](C)F
C/N=C(/C)CCl.C=CF	62.0 ± 0.6	26.7 ± 0.6
C=CC(C)(CCl)N=C.F	65.1 ± 0.6	16.6 ± 0.6
C[C@H](F)[C@]1(C)CC=N1.Cl	86.8 ± 0.7	16.5 ± 0.6
C[C@@]1(CCl)NCC[C@@H]1F	98.2 ± 0.6	-13.2 ± 0.6

---

CC1=CC(SS)=CCO1
C=C/C(=C\C(C)=O)SS	22.2 ± 0.6	3.5 ± 0.6
CC1=CC(=S=S)CCO1	28.2 ± 0.6	-5.8 ± 0.6
C[C@@]12C[C@]1(SS)C=CO2	54.1 ± 0.6	11.3 ± 0.6
C=C1C=C(SS)CCO1	70.3 ± 0.6	0.4 ± 0.6

---

C[C@@H]1C[C@@H]2CC[C@@H]2O1
C=CC[C@@H]1CC[C@@H]1O	69.0 ± 0.3	12.8 ± 0.3
C=CCC(C)OC=C	70.3 ± 2.0	14.1 ± 0.3
C[C@@H](O)C[C@H]1C=CC1	73.0 ± 0.3	15.5 ± 0.3
C/C=C/[C@@H]1CC[C@@H]1O	80.4 ± 0.3	9.7 ± 0.3

---

CC1(N)SC=C1C(=O)F
C/C(N)=C(\C=S)C(=O)F	3.9 ± 0.6	-14.7 ± 0.6

---

CN(C#CN)N1CC1
C1=NC1.CN=C=CN	35.4 ± 0.6	-3.2 ± 0.6
CN(C#C[NH-])[NH+]1CC1	60.8 ± 0.6	42.1 ± 0.6

---

C=C=NC/C(C)=N/O
C=C1[N-]CC(C)=[N+]1O	24.4 ± 0.6	18.6 ± 0.6
C=C(C)N(O)CC#N	31.8 ± 0.6	-10.3 ± 0.6
C=C=N/C=C(\C)NO	62.5 ± 0.6	10.1 ± 0.6
C[C]/N=C\C(C)=N\O	64.8 ± 0.6	13.7 ± 0.6
C=C1CNC(=C)N1O	73.1 ± 0.6	-6.5 ± 0.6
C=C=[N+]=C.CC#N.[OH-]	76.3 ± 2.1	64.9 ± 2.1